Isomers by computed energy, kJ/mol (gas phase, electronic energies; best shapes found; ±3 kJ/mol)

CO/C([O-])=N\COC(C)=O  0
COC(C)([O-])OCN=C=O  69
[CH2-][OH+]/C([O-])=N\COC(C)=O  303